Easiest reactions found, calculated (electronic energies, gas phase; products apart)

C=C[C@@]1(F)OC[C@@]2(C)CN=C21

| product | barrier (kJ/mol) | reaction energy (kJ/mol) |
|---|---|---|
| C=CC1(F)OCC(C)=C1N=C | 116 ± 3 | -95 ± 3 |
| C=CC(F)(C#N)OCC(=C)C | 192 ± 9 | -75 ± 3 |
| C=C=C1OCC2(C)CN=C12.F | 257 ± 3 | 129 ± 3 |